Computed reactant, transition state and product (gas phase, electronic energies; ±3 kJ/mol)

N[C@@]12CC[C@@H](C1)[C@@](O)([SiH3])O2 → N[C@@]1(O)CC[C@H](C(=O)[SiH3])C1

23
reactant, positions in Å
N 1.01 -2.18 1.07
C 0.48 -0.90 0.76
C -0.09 -0.13 1.95
C -0.13 1.33 1.42
C 0.31 1.16 -0.05
C 1.41 0.11 0.10
C -0.77 0.33 -0.77
O -2.05 0.83 -0.41
Si -0.64 0.24 -2.66
O -0.58 -0.99 -0.25
H 1.29 -2.66 0.23
H 0.32 -2.74 1.54
H -1.08 -0.51 2.20
H 0.56 -0.24 2.82
H 0.60 1.95 1.94
H -1.10 1.79 1.52
H 0.56 2.09 -0.55
H 2.22 0.43 0.76
H 1.82 -0.26 -0.84
H -2.71 0.22 -0.76
H -0.84 1.59 -3.24
H 0.68 -0.28 -3.08
H -1.70 -0.66 -3.13

23
transition state, 167 kJ/mol above the reactant
N 0.82 -2.20 1.15
C 0.34 -0.92 0.78
C -0.21 -0.08 1.93
C -0.15 1.37 1.38
C 0.35 1.17 -0.06
C 1.33 0.01 0.09
C -0.78 0.58 -0.91
O -2.04 0.75 -0.53
Si -0.57 0.41 -2.79
O -0.71 -0.98 -0.26
H 1.11 -2.73 0.34
H 0.11 -2.73 1.64
H -1.22 -0.39 2.19
H 0.43 -0.21 2.80
H 0.56 1.97 1.94
H -1.12 1.86 1.39
H 0.76 2.08 -0.52
H 2.18 0.24 0.74
H 1.69 -0.40 -0.85
H -1.73 -0.43 -0.04
H -0.91 1.71 -3.39
H 0.81 0.06 -3.17
H -1.50 -0.63 -3.25

23
product, 7 kJ/mol relative to the reactant
N 1.05 -2.11 1.31
C 0.30 -1.01 0.78
C -0.31 -0.14 1.89
C -0.24 1.32 1.39
C 0.30 1.23 -0.04
C 1.16 -0.04 -0.02
C -0.82 1.18 -1.08
O -1.95 1.54 -0.81
Si -0.56 0.65 -2.91
O -0.71 -1.41 -0.16
H 1.34 -2.73 0.56
H 0.48 -2.66 1.94
H -1.33 -0.46 2.10
H 0.27 -0.27 2.80
H 0.44 1.89 2.01
H -1.21 1.81 1.40
H 0.90 2.10 -0.31
H 2.09 0.14 0.52
H 1.40 -0.44 -1.00
H -1.48 -1.71 0.32
H -0.92 1.82 -3.72
H 0.83 0.26 -3.23
H -1.48 -0.46 -3.18

Changing bonds at start, saddle and product (Å; atoms numbered as listed): C7–O10 1.43, 1.69, 2.75; O8–H20 0.96, 1.32, 3.47; O10–H20 2.50, 1.18, 0.96


C=CN1CCC1C → C=CCC/N=C/C

18
reactant, positions in Å
C -2.02 1.39 0.38
C -0.70 1.58 0.52
N 0.27 0.61 0.42
C 1.54 0.85 -0.29
C 1.54 -0.64 -0.69
C 0.05 -0.66 -0.29
C -0.44 -1.81 0.55
H -2.70 2.21 0.53
H -2.43 0.42 0.14
H -0.31 2.57 0.77
H 2.35 1.21 0.33
H 1.41 1.51 -1.15
H 1.77 -0.87 -1.73
H 2.15 -1.25 -0.03
H -0.60 -0.50 -1.16
H -0.43 -2.73 -0.03
H -1.46 -1.64 0.90
H 0.20 -1.94 1.42

18
transition state, 187 kJ/mol above the reactant
C -1.79 0.72 1.05
C -0.61 1.29 0.57
N -0.21 1.01 -0.65
C 1.24 1.09 -0.90
C 1.57 -0.36 -0.56
C 0.19 -0.97 -0.67
C -0.48 -1.61 0.38
H -2.10 0.93 2.07
H -2.58 0.53 0.34
H 0.11 1.71 1.29
H 1.74 1.83 -0.28
H 1.41 1.33 -1.95
H 2.32 -0.84 -1.19
H 1.91 -0.44 0.48
H -0.19 -1.11 -1.68
H -1.23 -2.35 0.13
H -1.22 -0.61 0.91
H 0.10 -1.84 1.27

18
product, -28 kJ/mol relative to the reactant
C -2.00 1.76 1.51
C -0.65 1.60 0.88
N -0.45 0.83 -0.11
C 0.90 0.75 -0.62
C 1.47 -0.66 -0.45
C 0.70 -1.70 -1.20
C 0.16 -2.78 -0.65
H -2.33 2.79 1.45
H -2.72 1.12 1.00
H 0.17 2.20 1.31
H 1.57 1.47 -0.12
H 0.87 1.00 -1.68
H 2.50 -0.64 -0.80
H 1.49 -0.91 0.61
H 0.60 -1.54 -2.27
H -0.37 -3.51 -1.25
H -1.95 1.49 2.56
H 0.23 -2.96 0.41

Bond lengths, start to saddle to product (Å; atoms in order): N3–C6 1.47, 2.01, 2.99; C7–H17 1.09, 1.35, 5.75; C1–H17 3.13, 1.46, 1.09